Computed reactant, transition state and product (gas phase, no zero-point energy; from a machine-learned potential, ±0.6 kcal/mol)

C=CC(P)B(C=O)N=N → C=CC(P)BC=O.N#N (loss of nitrogen)

Reactant (Å):
C 0.82 2.43 -0.38
C 0.56 1.15 -0.67
C -0.59 0.37 -0.13
P -1.78 -0.21 -1.45
B -0.19 -0.92 0.69
C -1.13 -1.54 1.83
O -2.13 -0.95 2.20
N 1.00 -1.56 0.51
N 1.97 -2.24 0.25
H 0.18 2.99 0.29
H 1.67 2.94 -0.81
H 1.22 0.62 -1.36
H -1.19 0.98 0.55
H -1.84 1.01 -2.16
H -0.80 -0.75 -2.31
H -0.87 -2.51 2.29
H 2.76 -1.94 0.84

Transition state (Å), 24 kcal/mol above it:
C 1.21 2.18 -0.32
C 0.72 1.01 -0.72
C -0.48 0.34 -0.13
P -1.84 0.03 -1.37
B -0.17 -1.04 0.58
C -0.90 -1.63 1.85
O -1.86 -1.07 2.35
N 0.52 -2.14 -0.29
N 1.48 -1.79 0.34
H 0.75 2.74 0.48
H 2.08 2.62 -0.79
H 1.22 0.48 -1.53
H -0.92 0.99 0.64
H -1.75 1.28 -2.03
H -1.02 -0.62 -2.33
H -0.52 -2.57 2.30
H 1.14 -0.92 1.19

Product (Å), at -27 kcal/mol:
C 0.56 2.83 -0.07
C 0.69 1.52 -0.32
C -0.34 0.49 0.00
P -1.05 -0.34 -1.52
B 0.12 -0.64 0.97
C -0.97 -1.44 1.79
O -1.61 -0.81 2.62
N 0.64 -3.22 -0.53
N 1.11 -4.13 -0.93
H -0.34 3.22 0.39
H 1.34 3.53 -0.33
H 1.60 1.16 -0.79
H -1.22 0.95 0.46
H -1.19 0.84 -2.28
H 0.18 -0.68 -2.13
H -1.14 -2.53 1.69
H 1.27 -0.87 1.17

Bond lengths, start to saddle to product (Å; atoms in order): B5-N8 1.35, 1.56, 3.03; N9-H17 1.03, 1.27, 3.88; B5-H17 3.13, 1.45, 1.19


N/C([O-])=C\CC=O → [NH3+]/C([O-])=C\C=C\[O-] ([1,4] hydrogen shift)

Reactant (Å):
C 0.21 0.61 -0.78
C -0.31 -0.80 -0.87
C -0.11 1.50 0.25
O 0.24 2.70 0.35
C 0.81 -1.65 -0.38
O 1.50 -2.40 -1.06
H 0.88 0.95 -1.55
H -0.58 -1.10 -1.88
H -1.19 -0.92 -0.22
H 1.08 -1.47 0.68
N -0.98 1.01 1.30
H -0.70 0.10 1.64
H -0.91 1.68 2.05

Transition state (Å), 33 kcal/mol above it:
C 0.52 0.77 -0.74
C -0.03 -0.60 -0.99
C 0.10 1.48 0.35
O 0.30 2.60 0.86
C 0.68 -1.76 -0.60
O 0.46 -2.94 -0.91
H 1.22 1.26 -1.41
H -0.71 -0.75 -1.83
H -0.83 -0.31 0.32
H 1.49 -1.55 0.13
N -0.91 0.57 1.11
H -0.55 0.35 2.03
H -1.79 1.07 1.21

Product (Å), at 32 kcal/mol:
C 0.49 0.81 -0.85
C 0.09 -0.57 -1.19
C 0.13 1.46 0.29
O 0.30 2.54 0.87
C 0.56 -1.69 -0.52
O 0.31 -2.92 -0.70
H 1.10 1.41 -1.52
H -0.49 -0.75 -2.10
H -0.96 -0.32 0.45
H 1.25 -1.42 0.32
N -0.82 0.48 1.12
H -0.35 0.16 1.96
H -1.65 1.01 1.37

Changing bonds at start, saddle and product (Å; atoms numbered as listed): C2-H9 1.09, 1.56, 1.97; H9-N11 2.47, 1.19, 1.05